Calculated reaction energies (gas phase, no zero-point energy; reactants and products apart; ±4 kJ/mol)

{"reactant": "N#CCc1ccc[nH]1.O=[O+][O-]", "reactions_kj_mol": [{"product": "N#CC[C@@]12NC=C[C@@H]1OOO2", "reaction_energy": -166, "type": "[3+2] cycloaddition"}]}

* * *

{"reactant": "FC(F)(F)Oc1ccc[nH]1.O=[O+][O-]", "reactions_kj_mol": [{"product": "FC(F)(F)OC1=C[C@@H]2OOO[C@@H]2N1", "reaction_energy": -178, "type": "[3+2] cycloaddition"}, {"product": "FC(F)(F)O[C@@]12NC=C[C@@H]1OOO2", "reaction_energy": -178, "type": "[3+2] cycloaddition"}]}

* * *

{"reactant": "O=COO.c1c[nH]c(-c2ccncc2)c1", "reactions_kj_mol": [{"product": "O=CO[C@@]1(c2ccncc2)NC=C[C@H]1O", "reaction_energy": -216}, {"product": "O=CO.OC1C=NC=C/C1=C1\\C=CC=N1", "reaction_energy": -103}]}

* * *

{"reactant": "NC(=O)c1ccc[nH]1.O=COO", "reactions_kj_mol": [{"product": "NC(=O)C1=CC=C[NH+]1[O-].O=CO", "reaction_energy": 76}]}